Calculated reactions and barriers (gas phase, electronic energies; products apart; machine-learned potential, ±0.5 kcal/mol)

reactant: F[C:3]1([OH:4])C[C:2]1=C=[NH:1]
product: F[C:3](C[C:2]#C[NH2:1])=[O:4]
bonds: broken C2–C3, O4–H5; formed N1–H5
barrier: 25.3 kcal/mol
reaction energy: -30.0 kcal/mol

reactant: N=C=[C:1]1C[C:2]1(F)[OH:3]
product: N=C=[CH:1]C[C:2](F)=[O:3]
bonds: broken C1–C2, O3–H4; formed C1–H4
barrier: 38.4 kcal/mol
reaction energy: -42.0 kcal/mol

reactant: N=C=C1C[C:1]1([OH:2])[F:3]
product: N=C=C1C[C:1]1=[O:2].[FH:3]
bonds: broken C1–F3, O2–H4; formed F3–H4
barrier: 46.0 kcal/mol
reaction energy: +11.6 kcal/mol

reactant: O[C:2]1([F:3])CC1=C=[NH:1]
product: O[C:2]1=C(C#[N:1])C1.[FH:3]
bonds: broken N1–H4, C2–F3; formed F3–H4
barrier: 51.3 kcal/mol
reaction energy: +2.5 kcal/mol

reactant: N=[C:1]=C1C[C:2]1(O)[F:3]
product: N=[C:1](C1=[C:2](O)C1)[F:3]
bonds: broken C2–F3; formed C1–F3
barrier: 52.4 kcal/mol
reaction energy: -1.7 kcal/mol